Lowest calculated barriers found (gas phase, electronic energies)

reaction, barrier, reaction energy (kJ/mol)
C=C1OC/C1=C(\Br)C=N -> BrC1=CNCC2=C1CO2 | 167 ± 3 | 18 ± 3
C=C1OC/C1=C(\Br)C=N -> CC1=C(C(Br)=C=N)CO1 | 211 ± 3 | 52 ± 3
C=C1OC/C1=C(\Br)C=N -> CC1=C(C2(Br)C=N2)CO1 | 224 ± 9 | 113 ± 3